Calculated reactions, lowest barriers found (gas phase, no zero-point energy; reactants and products apart)

product, barrier, reaction energy (eV)

**BC.Cl[SiH2]Cc1ccccc1**
CB[C@@H]1C=C[C@@H](C[SiH2]Cl)C=C1	1.63 ± 0.04	0.19 ± 0.03
CBC1C=CCC=C1C[SiH2]Cl	1.76 ± 0.04	0.00 ± 0.03
CBC1C=CCC(C[SiH2]Cl)=C1	1.78 ± 0.04	0.01 ± 0.03
CBC1(C[SiH2]Cl)C=CCC=C1	1.82 ± 0.04	0.20 ± 0.03
BCC1C=CCC(C[SiH2]Cl)=C1	2.47 ± 0.03	0.59 ± 0.03
BCC1C=CCC=C1C[SiH2]Cl	2.52 ± 0.03	0.61 ± 0.03
BC[C@@H]1C=C[C@@H](C[SiH2]Cl)C=C1	2.70 ± 0.03	0.74 ± 0.03
**BC.FC(F)[SiH2]Cl**
CBCl.FC(F)[SiH3]	0.58 ± 0.02	-0.12 ± 0.02
**BC.FC[SiH2]Cl**
CBCl.FC[SiH3]	0.66 ± 0.02	-0.07 ± 0.02
CBC(F)[SiH2]Cl.[H][H]	1.00 ± 0.02	-0.10 ± 0.02
BC(F)[SiH2]Cl.C	1.33 ± 0.02	-0.21 ± 0.02
CBF.C[SiH2]Cl	1.79 ± 0.02	-2.89 ± 0.02
**BC.ClC[SiH2]Cl**
CBCl.[SiH3]CCl	0.59 ± 0.02	-0.04 ± 0.02
BC(Cl)[SiH2]Cl.C	1.37 ± 0.02	-0.18 ± 0.02
BC[SiH](Cl)CCl.[H][H]	3.17 ± 0.02	-0.08 ± 0.02
**BC.CC[SiH2]Cl**
CBCl.CC[SiH3]	0.59 ± 0.02	-0.02 ± 0.02
B.CC[SiH](C)Cl	0.63 ± 0.02	0.00 ± 0.02
BCC[SiH2]Cl.C	1.38 ± 0.02	-0.09 ± 0.02
BC[SiH2]Cl.CC	3.01 ± 0.02	-0.22 ± 0.02
**BC.Cl[SiH2]C1CCC1**
CBCl.[SiH3]C1CCC1	0.54 ± 0.02	-0.01 ± 0.02